[1,3] shift of a group, calculated (electronic energies, gas phase; closed-shell steps only)

reaction energy in kcal/mol
C=C1NC1/C(O)=N/NCC → CCN/N=C(\O)C1CC1=N: -5.1 ± 0.7
COC[SH+]C → C[O+](C)CS: 9.9 ± 0.3
CC#CN1C([O-])=C=[S+]N1C → CC#CN1C([O-])=C1/[S+]=N/C: 17.6 ± 0.7
CCSC=C=C=O → CCC(=C=O)C=S: -17.1 ± 0.5
C=C[C@@]1(F)S[C@H]1C → CC1SCC=C1F: -15.9 ± 0.5
C#CN(C=C)/C(=C/Cl)OC → C#CN(C=C)C(=O)C(C)Cl: -37.3 ± 0.7
C[C@@H]1C(=C=O)O[C@H]1O → C/C=C1/OC(O)C1=O: -17.5 ± 0.3
CC1(C)CNC=C1Br → CC1(C)CC1(Br)C=N: 16.2 ± 0.6
CC(=C=O)C(O)F → C/C(=C\O)C(=O)F: -19.9 ± 0.5
C=C(C)N1CC1=O → CC1=NC(=O)CC1: -49.0 ± 0.5